[R]CN=C=S with methanethiol (addition): computed barriers for 5 substituents R (gas phase, no zero-point energy; relative to separate molecules; closed-shell steps only; lowest routes found; machine-learned potential, ±0.6 kcal/mol)

R = methylsulfinyl: CS.CS(=O)CN=C=S → CS(=O)C/N=C(/S)CS

barrier, kcal/mol
CS.S=C=NCBr → SC/C(S)=N\CBr: 76.0
CN=C=S.CS → C/N=C(/S)CS: 76.4
CS.NC(=O)CN=C=S → NC(=O)C/N=C(/S)CS: 76.4
CC(C)(C)CN=C=S.CS → CC(C)(C)C/N=C(/S)CS: 76.8
CS.CS(=O)CN=C=S → CS(=O)C/N=C(/S)CS: 77.9